Calculated relative energies of isomers, kcal/mol (electronic energies, gas phase; best shapes found)

C[C@@]1(O)C[C@@H](C(=O)O)CO1  0.0
C[C@@]1(O)C[C@H](CO)C(=O)O1  1.7 ± 0.4
CC(=O)CC(CO)C(=O)O  2.9 ± 0.4
C=C(O)CC(CO)C(=O)O  16.0 ± 0.4
CC1=CC(CO)C(O)(O)O1  20.7 ± 0.4
C=C1CC(CO)C(O)(O)O1  22.8 ± 0.4
CC(=O)CC1COC1(O)O  26.2 ± 0.4

CN(C)[SiH2][C@@H]1OC(=O)[C@@H]1Br  0.0
CN(C)[SiH2]C1OC(O)=C1Br  30.7 ± 0.7
CN(C)[SiH-][C@@H]1OC(=[OH+])[C@@H]1Br  85.1 ± 2.1